Calculated barriers for different R in [R]C(=O)C1CO1 ([1,3] shift of a group) (electronic energies, gas phase; closed-shell steps only; lowest routes found)

R = cyano: N#CC(=O)C1CO1 → N#CC1=COCO1

barrier, reaction energy (eV)
- cyano  1.98 ± 0.02  -0.43 ± 0.02
- dimethylphosphino  2.06 ± 0.02  -0.35 ± 0.02
- methyl  2.19 ± 0.01  -0.12 ± 0.01
- trimethylsilyl  2.09 ± 0.03  -0.47 ± 0.03
- dihydroxyboryl  2.42 ± 0.03  -0.48 ± 0.02
- chloromethyl  2.11 ± 0.02  -0.22 ± 0.02
- mercapto  2.28 ± 0.02  0.23 ± 0.02
- trifluoromethyl  2.02 ± 0.03  -0.34 ± 0.03
- fluoromethyl  2.07 ± 0.02  -0.24 ± 0.02
- silyl  2.10 ± 0.02  -0.46 ± 0.02